Computed barriers for different R in [R]C1CCCC1=O (electronic energies, gas phase; closed-shell steps only; lowest routes found)

R = isopropyl: CC(C)C1CCCC1=O → C=CC(C(=C)O)C(C)C

R,barrier / kcal/mol,reaction energy / kcal/mol
trifluoromethoxy,90.7 ± 2.1,27.1 ± 0.8
cyano,91.6 ± 2.1,28.0 ± 0.6
methoxy,91.7 ± 2.0,26.1 ± 0.3
chloro,91.7 ± 2.1,27.5 ± 0.5
bromo,92.6 ± 2.1,27.5 ± 0.5
isopropyl,93.3 ± 2.0,30.6 ± 0.4
mercapto,93.6 ± 2.1,30.0 ± 0.5
chloromethyl,93.6 ± 2.1,29.8 ± 0.6
acetoxy,93.7 ± 2.0,28.3 ± 0.4
methyl,93.9 ± 2.0,29.4 ± 0.3
fluoromethyl,94.0 ± 2.1,29.5 ± 0.6
acetamido,94.5 ± 2.1,30.9 ± 0.7
dimethylphosphino,94.5 ± 2.1,29.0 ± 0.6
cyanomethyl,94.6 ± 2.1,29.4 ± 0.6
2-oxopropyl,94.9 ± 2.0,29.4 ± 0.4
cyclopropyl,96.8 ± 2.0,28.7 ± 0.4
dihydroxyboryl,100.8 ± 2.1,33.4 ± 0.6